Retro-[2+2] cycloaddition, calculated barrier and reaction energy (gas phase, electronic energies; products apart; closed-shell steps only; from a machine-learned potential)

barrier, reaction energy in kcal/mol
- CC[C@]1(F)OC(=O)[C@H]1C=N → CC/C(F)=C/C=N.O=C=O: 38.5 ± 0.7, -10.9 ± 0.7
- CCN(C)C1CN=N1 → C=CN(C)CC.N#N: 23.1 ± 2.1, -60.9 ± 0.6
- O=C(N=S)C1(Cl)OCO1 → C=O.O=C(Cl)C(=O)N=S: 37.8 ± 2.1, -4.7 ± 2.1
- CO[C@H]1[C@](C)(ON)O[C@@]1(C)Br → CC(=O)ON.CO/C=C(/C)Br: 61.4 ± 0.8, 0.2 ± 0.8
- CCN(OC)C1(N)CCO1 → C=C.CCN(OC)C(N)=O: 55.1 ± 0.7, -11.1 ± 0.7
- CO[C@H]1O[C@H]2CNN12 → C1=NNC1.COC=O: 36.5 ± 0.6, -16.4 ± 0.6
- C=CS[C@H]1C[C@H]([C@H](C)Cl)O1 → C=CC(C)Cl.C=CSC=O: 62.5 ± 0.7, 4.1 ± 0.7
- C[C@H]1C[C@]2(CCO2)O1 → C=CC.O=C1CCO1: 51.9 ± 0.3, -5.6 ± 0.3
- CP1O[C@H](CN)[C@]1(C)N → C/C(N)=C/CN.CP=O: 39.8 ± 0.6, 10.0 ± 0.6
- C[C@H]1C[C@]2(CCO2)O1 → C=C1CCO1.CC=O: 51.0 ± 0.4, 14.9 ± 0.3
- CC[C@]1(F)OC(=O)[C@H]1C=N → CCC(=O)F.N=CC=C=O: 45.3 ± 0.7, 13.7 ± 0.7
- CC1(C)CC(=O)/C1=N\O → C=C(C)C.O=C=C=NO: 57.1 ± 0.7, 46.5 ± 0.6